Reactions found by calculation (electronic energies, gas phase; products apart; closed-shell steps only; machine-learned potential)

C/C(=N/[SH:1])[N:2](C)[OH:3] → C/C(N=[S:1])=[N:2]\C.[OH2:3] (loss of water): broken S1-H4, N2-O3; formed O3-H4; ΔE = -1.9 ± 2.1 kcal/mol, barrier 36.8 ± 2.1 kcal/mol

C=C(C)C[CH2:1][O:2][O:3]C → C=C(C)C[CH:1]=[O:2].C[OH:3] (loss of methanol): broken C1-H4, O2-O3; formed O3-H4; ΔE = -48.9 ± 0.3 kcal/mol, barrier 40.5 ± 2.0 kcal/mol

C=C(C)CC[O:1][O:2][CH3:3] → C=C(C)CC[OH:1].[O:2]=[CH2:3] (loss of formaldehyde): broken O1-O2, C3-H4; formed O1-H4; ΔE = -45.2 ± 0.3 kcal/mol, barrier 40.6 ± 2.0 kcal/mol